Calculated reactions (gas phase, electronic energies; relative to separate molecules; closed-shell steps only; machine-learned potential)

reactant: C=C(C)C(SC)c1ccccc1
product: C=C(C)/C(SC)=C1/C=CC=CC1
barrier: 87.7 ± 0.9 kcal/mol

* * *

reactant: CC[C@@H]1C(C)=C(C)[C@H]1F
product: CC/C=C(C)/C(C)=C/F
barrier: 33.2 ± 0.6 kcal/mol

reactant: CC[C@@H]1C(C)=C(C)[C@H]1F
product: C=C1C(C)=CC1CC.F
barrier: 59.0 ± 0.7 kcal/mol

* * *

reactant: N#C/C=C/S.Nc1ccccc1
product: N#C[C@@H]1[C@@H](S)[C@@H]2C=C[C@H]1C(N)=C2
barrier: 33.3 ± 0.8 kcal/mol

reactant: N#C/C=C/S.Nc1ccccc1
product: N#CC(CS)Nc1ccccc1
barrier: 54.5 ± 0.8 kcal/mol

reactant: N#C/C=C/S.Nc1ccccc1
product: NC1=CC=C[C@@H]2N=C=C[C@@H](S)[C@H]12
barrier: 61.6 ± 0.9 kcal/mol

* * *

reactant: C#[N+][O-].CP(C)/C=C\C#N
product: CP(C)[C@@H]1ON=C[C@@H]1C#N
barrier: 11.7 ± 0.8 kcal/mol

reactant: C#[N+][O-].CP(C)/C=C\C#N
product: CP(C)/C=C\c1ncno1
barrier: 16.2 ± 0.7 kcal/mol

reactant: C#[N+][O-].CP(C)/C=C\C#N
product: CP(C)CC=C=NC#[N+][O-]
barrier: 70.1 ± 0.7 kcal/mol

* * *

reactant: C=C1C(C)=NC1N(C)N
product: C=C=C(C)/N=C/N(C)N
barrier: 28.8 ± 0.6 kcal/mol

reactant: C=C1C(C)=NC1N(C)N
product: C=C1C=NC1C.C=NN
barrier: 62.0 ± 0.6 kcal/mol

reactant: C=C1C(C)=NC1N(C)N
product: C=C1NC(N(C)N)C1=C
barrier: 78.9 ± 0.6 kcal/mol

* * *

reactant: C=CC(=C)C.CC(=O)C/C=C/C#N
product: C=CC(=C)CC(=N)/C=C/CC(C)=O
barrier: 38.5 ± 0.9 kcal/mol

reactant: C=CC(=C)C.CC(=O)C/C=C/C#N
product: CC(C)=CCCC(=O)C/C=C/C#N
barrier: 53.3 ± 2.2 kcal/mol